Easiest reactions found, calculated (gas phase, no zero-point energy; reactants and products apart; ±0.5 kcal/mol)

Reactant: COC(=S)C(C)Cl
Product: CSC(=O)C(C)Cl
Reaction energy: -14.1 kcal/mol
Barrier: 50.7 kcal/mol

Reactant: COC(=S)C(C)Cl
Product: C=CC(=S)OC.Cl
Reaction energy: 16.2 kcal/mol
Barrier: 59.1 kcal/mol

Reactant: COC(=S)C(C)Cl
Product: CO/C(S)=C(/C)Cl
Reaction energy: 15.8 kcal/mol
Barrier: 62.0 kcal/mol

Reactant: COC(=S)C(C)Cl
Product: CC1SC1=O.CCl
Reaction energy: 17.5 kcal/mol
Barrier: 68.4 kcal/mol

Reactant: COC(=S)C(C)Cl
Product: C=O.CC(Cl)C=S
Reaction energy: 26.9 kcal/mol
Barrier: 78.1 kcal/mol

Reactant: C=C(O)OCN.Fc1cncs1
Product: NCOC(=O)C[C@H]1N=CS[C@@H]1F
Reaction energy: -40.6 kcal/mol
Barrier: 32.1 kcal/mol